Computed barriers for different R in [R]C=CC(C)=O with hydrogen cyanide ([4+2] cycloaddition) (gas phase, electronic energies; relative to separate molecules; lowest routes found; ±0.7 kcal/mol)

R = mercapto: C#N.CC(=O)/C=C/S → CC1=CC(S)N=CO1

R,barrier / kcal/mol,reaction energy / kcal/mol
acetamido,27,-12
dimethylphosphino,29,-15
cyanomethyl,27,-17
mercapto,29,-14
trifluoromethoxy,26,-19
H,28,-15